Lowest calculated barriers found (gas phase, no zero-point energy; reactants and products apart; closed-shell steps only)

reaction, barrier, reaction energy (kJ/mol)
CCN(C=O)C(N)(F)CO >> CCN(C=O)C(=N)CO.F  161 ± 3  38 ± 3
CCN(C=O)C(N)(F)CO >> CCN1[C@@H](O)OC[C@]1(N)F  207 ± 3  30 ± 3
CCN(C=O)C(N)(F)CO >> C=C.NC(F)(CO)/N=C/O  260 ± 3  129 ± 3
CCN(C=O)C(N)(F)CO >> CCN1[C@@H](O)N[C@]1(F)CO  261 ± 3  84 ± 3
C/C(=C\N)C(C)(Cl)OC(=O)Cl >> C/C(Cl)=C(\C)C(N)OC(=O)Cl  66 ± 3  -7 ± 3
C/C(=C\N)C(C)(Cl)OC(=O)Cl >> C=C1[C@@H](N)[C@](O)(Cl)O[C@]1(C)Cl  242 ± 3  12 ± 3
C/C(N)=N/NCO >> C=[NH+][N-]C(C)=N.O  146 ± 2  102 ± 2
C/C(N)=N/NCO >> C/C(N)=N/N.C=O  160 ± 2  82 ± 2
C/C(N)=N/NCO >> CC1(N)NNCO1  163 ± 2  12 ± 2
C/C(N)=N/NCO >> C=N/N=C(/C)N.O  237 ± 2  28 ± 2
C/C(N)=N/NCO >> C=O.CC(N)N=N  254 ± 2  142 ± 2
C/C(N)=N/NCO >> C=C(N)NNCO  273 ± 2  74 ± 2
CP1CC=C1N.OC1COP1 >> CP1C[C@@H](P2OC[C@@H]2O)[C@@H]1N  111 ± 4  -90 ± 3
CP1CC=C1N.OC1COP1 >> CP1CC[C@@]1(N)O[C@H]1COP1  120 ± 3  -63 ± 3
CP1CC=C1N.OC1COP1 >> CP1CC[C@@]1(N)P1OC[C@H]1O  132 ± 9  -101 ± 3
CP1CC=C1N.OC1COP1 >> CP1CC[C@@]1(N)O[C@@H]1COP1  146 ± 3  -69 ± 3
CP1CC=C1N.OC1COP1 >> CP1C[C@@H](P2OC[C@H]2O)[C@@H]1N  146 ± 3  -92 ± 3
C=C1CC=C(O)NC1 >> C=C(CN)CC=C=O  178 ± 2  60 ± 2
C=C1CC=C(O)NC1 >> C=C1CCC(=O)NC1  192 ± 2  -92 ± 2
C=C1CC=C(O)NC1 >> C=C1CC=C([OH2+])[N-]C1  287 ± 2  277 ± 2
C=C1CC=C(O)NC1 >> C[C@@]12CN=C(O)[C@@H]1C2  322 ± 2  -23 ± 2
C=C1CC=C(O)NC1 >> CC12CC=C(O)N1C2  323 ± 2  47 ± 2
C=C([SiH3])OC(=C)C(N)=S >> C=C([SiH3])OC(=C)C(=N)S  181 ± 3  52 ± 3
C=C([SiH3])OC(=C)C(N)=S >> C=C1OC(C)=C(N)S[SiH2]1  198 ± 3  -94 ± 3
C=C([SiH3])OC(=C)C(N)=S >> C=C1OC(C)([SiH3])SC1=N  229 ± 3  -32 ± 3
C=C([SiH3])OC(=C)C(N)=S >> C=C1O/C(=C(/N)S)C[SiH2]1  235 ± 4  -24 ± 3
C=C([SiH3])OC(=C)C(N)=S >> N/C([S-])=C1\CCC([SiH3])=[O+]1  251 ± 3  79 ± 9
C=C([SiH3])OC(=C)C(N)=S >> C=COC(=C)[SiH3].N=C=S  349 ± 3  82 ± 3
CSC(C)(NN)[SiH2]O >> CS/C(C)=N\[SiH2]O.N  223 ± 2  -126 ± 2
CSC(C)(NN)[SiH2]O >> C/C(NN)=[SiH]/O.CS  239 ± 2  183 ± 2
CSC(C)(NN)[SiH2]O >> C[NH+](N)C(C)([S-])[SiH2]O  312 ± 2  57 ± 2
CC/C(C)=N\C(=O)C=O >> C/C=C(C)/N=C(\O)C=O  138 ± 3  27 ± 3
CC/C(C)=N\C(=O)C=O >> C/C=C(C)\N=C(/O)C=O  139 ± 3  21 ± 3
CC(=O)CC#N.CCCC1C=N1 >> CCCC1=N[C@@H]1O[C@@H](C)CC#N  144 ± 4  -64 ± 4
CC(=O)CC#N.CCCC1C=N1 >> CCCC1=NC1/N=C/CC(C)=O  177 ± 4  -49 ± 4
CC(=O)CC#N.CCCC1C=N1 >> CCCC/C=N\CC(=O)CC#N  215 ± 9  -167 ± 4
CC(=O)CC#N.CCCC1C=N1 >> CCCC1=CN1/N=C/CC(C)=O  254 ± 4  149 ± 4
C=C=NC1CC1.NC(=S)CBr >> C/C(=N/C1CC1)SC(=N)CBr  75 ± 3  -89 ± 3
C=C=NC1CC1.NC(=S)CBr >> C=C=N[C@@H](CC)[C@H](Br)C(N)=S  261 ± 3  -142 ± 3
NCC=C=CN=O >> NC1C=C1/C=N\O  190 ± 2  4 ± 2
NCC=C=CN=O >> NCC=C=C=NO  245 ± 2  -1 ± 2
C=CO/C(CC)=C(\C)OCC >> C=C.C=COC(CC)C(C)=O  196 ± 2  27 ± 2
C=CO/C(CC)=C(\C)OCC >> CC=C=C(C)OCC.CC=O  264 ± 2  67 ± 2
C=CO/C(CC)=C(\C)OCC >> C=C.C=C(OCC)C(=O)CC  273 ± 9  9 ± 2
C=CO/C(CC)=C(\C)OCC >> C=CO.CC=C=C(C)OCC  354 ± 2  106 ± 2